Easiest reactions found, calculated (gas phase, no zero-point energy; relative to separate molecules; products apart, ions in contact; from a machine-learned potential)

CCOC1=C(N)CC1

| product | barrier (kcal/mol) | reaction energy (kcal/mol) | kind |
|---|---|---|---|
| C=C(N)C(=C)OCC | 34.5 ± 0.6 | -10.7 ± 0.6 | ring opening |
| C=C.NC1CCC1=O | 45.8 ± 0.6 | 6.5 ± 0.6 | loss of ethylene |
| CCC1(N)CCC1=O | 50.4 ± 2.1 | -22.8 ± 0.6 | [1,3] shift of a group |
| CCOC(=C=N)CC | 92.7 ± 0.6 | 4.9 ± 0.6 |  |

C#CC(C)(C=C)CO

| product | barrier (kcal/mol) | reaction energy (kcal/mol) | kind |
|---|---|---|---|
| C#C/C(C)=C/C.C=O | 42.7 ± 0.3 | 15.2 ± 0.3 | loss of formaldehyde |
| C=C=C(C)C=C.C=O | 43.1 ± 0.3 | 14.1 ± 0.3 | loss of formaldehyde |
| C#C/C(C)=C\C.C=O | 43.2 ± 0.3 | 13.6 ± 0.3 | loss of formaldehyde |
| C#C[C@]1(C)CO[C@H]1C | 70.6 ± 0.3 | 5.0 ± 0.3 |  |
| C#C.C=C=C(C)CO | 71.1 ± 0.3 | 37.0 ± 0.3 | loss of acetylene |
| C#CC1(C)CCOC1 | 75.0 ± 0.3 | -9.1 ± 0.3 |  |
| C=CC1(C)COC1=C | 78.1 ± 0.4 | -9.1 ± 0.3 |  |

C#C/N=C(/N)[SiH3]

| product | barrier (kcal/mol) | reaction energy (kcal/mol) | kind |
|---|---|---|---|
| C=C=NC(N)=[SiH2] | 40.8 ± 0.5 | 17.2 ± 0.4 | [1,5] hydrogen shift |
| C#CNC(=N)[SiH3] | 45.3 ± 0.4 | 4.9 ± 0.4 | [1,3] hydrogen shift |

C/N=C(/C)C(C)O[SiH3]

| product | barrier (kcal/mol) | reaction energy (kcal/mol) | kind |
|---|---|---|---|
| C[C-]1C(C)O[SiH2][NH+]1C | 53.7 ± 0.6 | 30.3 ± 0.6 |  |
| C[C@H]1O[SiH2]N(C)[C@@H]1C | 59.9 ± 0.6 | -32.9 ± 0.6 |  |
| C=N/C(C)=C/C.O[SiH3] | 68.7 ± 0.6 | 13.8 ± 0.6 |  |
| C.C=N/C(C)=C/O[SiH3] | 78.6 ± 0.6 | 20.6 ± 0.6 | loss of methane |
| C.C=N/C(C)=C\O[SiH3] | 86.0 ± 0.6 | 21.3 ± 0.6 | loss of methane |

C=CP(F)C=O.Cc1ccns1

| product | barrier (kcal/mol) | reaction energy (kcal/mol) | kind |
|---|---|---|---|
| C[C@]12C=CN(C[C@@H]1P(F)C=O)S2 | 39.8 ± 0.8 | 9.7 ± 0.8 | [4+2] cycloaddition |
| C=C1SN=C[C@H]1[C@@H](C)P(F)C=O | 40.1 ± 0.8 | -2.1 ± 0.9 | addition |
| C[C@]12C=CN(S1)[C@@H](P(F)C=O)C2 | 40.1 ± 0.8 | 11.8 ± 0.8 | [4+2] cycloaddition |
| C=C1SN=CC1CCP(F)C=O | 40.9 ± 0.8 | -3.2 ± 0.9 | addition |
| C[C@]12C=CN(C[C@H]1P(F)C=O)S2 | 42.3 ± 0.8 | 12.4 ± 0.8 | [4+2] cycloaddition |
| C=CP(F)COC1C=NSC1=C | 48.8 ± 0.9 | 18.5 ± 0.8 | addition |
| C/C=P(\F)=C/[O-].Cc1cc#[n+]s1 | 69.0 ± 2.2 | 66.3 ± 2.2 | hydrogen transfer between molecules |

CC1N=CN=CC1=O

| product | barrier (kcal/mol) | reaction energy (kcal/mol) | kind |
|---|---|---|---|
| C/C=N/C=N\C=C=O | 37.3 ± 0.6 | 18.8 ± 0.6 | ring opening |
| CC1=NC=NCC1=O | 38.6 ± 0.6 | -4.7 ± 0.6 | [1,5] hydrogen shift |
| CC1=C([O-])C=[N+]=CN1 | 45.6 ± 0.6 | -9.6 ± 0.6 | [1,2] hydrogen shift |
| Cc1ncncc1O | 59.5 ± 0.6 | -24.6 ± 0.6 | hydrogen shift |
| O=C1CN=CN2CC12 | 67.9 ± 2.1 | 16.5 ± 0.6 |  |

C=C[C@](N)(S)C(=O)[C@H](C)N

| product | barrier (kcal/mol) | reaction energy (kcal/mol) | kind |
|---|---|---|---|
| C=C[C@]([NH3+])([S-])C(=O)[C@H](C)N | 30.0 ± 0.7 | 15.4 ± 0.7 | [1,3] hydrogen shift |
| C[C@H]1[NH2+][C@@H](C)C(=O)[C@@]1(N)[S-] | 54.0 ± 0.7 | -2.4 ± 0.7 |  |

C=C(C)CCC/C=C/N

| product | barrier (kcal/mol) | reaction energy (kcal/mol) | kind |
|---|---|---|---|
| CC1=CCCCC(N)C1 | 50.1 ± 0.6 | -15.3 ± 0.6 |  |
| C=C(C)CCCCC=N | 67.3 ± 0.6 | -1.4 ± 0.6 | [1,3] hydrogen shift |
| C=C(C)CCC/[C-]=C/[NH3+] | 73.7 ± 0.7 | 69.5 ± 0.6 | [1,3] hydrogen shift |

NC1=C[C@H]2C[C@H]2C1=O

| product | barrier (kcal/mol) | reaction energy (kcal/mol) | kind |
|---|---|---|---|
| [NH2+]=C1C=CCC=C1[O-] | 44.2 ± 2.1 | 5.5 ± 0.6 | ring opening |
| C=C1CC=C(N)C1=O | 59.6 ± 2.1 | -9.2 ± 0.6 |  |
| C=C1C=CC(=N)C1O | 64.5 ± 2.1 | 5.1 ± 0.6 |  |
| NC1C=CC=CC1=O | 76.6 ± 2.1 | -4.2 ± 0.6 |  |
| N=C=C[C@H]1C[C@H]1[C]O | 90.4 ± 0.6 | 81.9 ± 0.6 |  |

O=C1CCNCC1

| product | barrier (kcal/mol) | reaction energy (kcal/mol) | kind |
|---|---|---|---|
| C=NCCC(=C)O | 54.1 ± 0.5 | 23.6 ± 0.5 |  |
| [O-]C1=CC[NH2+]CC1 | 58.9 ± 0.5 | 46.0 ± 0.5 | hydrogen shift |
| OC1=CCNCC1 | 70.2 ± 0.5 | 10.5 ± 0.5 | [1,3] hydrogen shift |
| C=CNCCC=O | 71.6 ± 0.5 | 19.6 ± 0.5 |  |
| OC12CCN1CC2 | 81.4 ± 0.5 | 39.8 ± 0.5 |  |
| CCNCC=C=O | 90.0 ± 0.5 | 24.8 ± 0.5 |  |

OC=C=C=CO

| product | barrier (kcal/mol) | reaction energy (kcal/mol) | kind |
|---|---|---|---|
| O=CC#CCO | 50.1 ± 0.3 | -10.3 ± 0.2 | [1,5] hydrogen shift |
| O=C/C=C/C=O | 56.2 ± 0.6 | -40.1 ± 0.2 |  |
| O[C@@H]1C2=C1[C@@H]2O | 60.8 ± 0.3 | 50.3 ± 0.3 |  |
| C#C/C(O)=C\O | 69.9 ± 0.2 | -8.6 ± 0.3 | [1,3] shift of a group |
| C#CC#CO.O | 81.8 ± 0.3 | 24.1 ± 0.2 | loss of water |

C=NC#CC(Br)(C=N)CN

| product | barrier (kcal/mol) | reaction energy (kcal/mol) | kind |
|---|---|---|---|
| C=N.C=NC#C/C(Br)=C\N | 39.4 ± 0.8 | 19.6 ± 0.7 |  |
| NCC1=C=C=NCNC1Br | 43.2 ± 0.8 | 10.3 ± 0.7 |  |
| C=N.C=NC=C=C(Br)C=N | 48.2 ± 0.7 | 22.5 ± 0.7 |  |
| CN=C=C1[C@H](N)[C@]1(Br)C=N | 67.8 ± 0.8 | 5.2 ± 0.7 |  |